Easiest reactions found, calculated (gas phase, no zero-point energy; products apart; from a machine-learned potential, ±0.7 kcal/mol)

reaction, barrier, reaction energy (kcal/mol)
C=CC(N)(N=C)N(C)CC -> C#N.C/C=C(\N)N(C)CC | 40.9 | -4.0
C=CC(N)(N=C)N(C)CC -> C=CC(=N)N=C.CCNC | 49.4 | 10.5
C=CC(N)(N=C)N(C)CC -> C=C/C(N)=N\C.C=NCC | 50.8 | 4.4
C=CC(N)(N=C)N(C)CC -> C=CC(=N)N(C)CC.C=N | 61.0 | 7.4
C=CC(N)(N=C)N(C)CC -> C=NC1(N)CCCCN1C | 104.7 | -24.3